Ring opening, calculated (gas phase, no zero-point energy; closed-shell steps only; from a machine-learned potential)

barrier, reaction energy in kJ/mol
- CC1=C2N(N)N2O1 → CC1=C(N=[NH2+])[N-]O1: 4 ± 2, -227 ± 2
- CCNC1(OC)C=CO1 → CCN/C(=C\C=O)OC: 11 ± 3, -150 ± 3
- NC1ON=C1[SiH2]O → N/C=C(/N=O)[SiH2]O: 65 ± 2, -9 ± 2
- NC1=C(Cl)OC1 → C=C(N)C(=O)Cl: 101 ± 2, -170 ± 2
- NN[C@@H]1C=C=CC2=C(Cl)N[C@@H]21 → N=C(Cl)C1=CC(NN)C=C=C1: 124 ± 3, -87 ± 3
- C=CC1CC(CC)=C1CO → C=C/C=C(\CO)C(=C)CC: 133 ± 2, -38 ± 2
- C=CC1(SC(=O)CO)C=CC1 → C=C/C=C(\C=C)SC(=O)CO: 136 ± 3, -53 ± 3
- CCCC1(N)ON1CN → CCCC(=[NH2+])O[N-]CN: 156 ± 3, +100 ± 3
- CCN1NC1S → CC[N-]/[NH+]=C/S: 170 ± 2, +32 ± 2
- FC1(F)CN=C1Cl → C=NC(Cl)=C(F)F: 189 ± 2, +19 ± 2
- C[C@@H](CN=O)[C@]1(O)CN1 → [CH2-]/[NH+]=C(\O)C(C)CN=O: 217 ± 3, +103 ± 3
- C[C@@]1(O)CSCO[C@@H]1N=N → C=[O+][C@H](N=N)[C@](C)(O)C[S-]: 367 ± 9, +299 ± 9